Loss of ethanol, calculated barrier and reaction energy (gas phase, electronic energies; products apart; closed-shell steps only)

barrier, reaction energy in kJ/mol
CCO[C@]1(O)C[C@H]1O | CCO.O=C1CC1O | 207 ± 1 | 115 ± 1
CCOC1(C)CCOC1=S | CC1=CCOC1=S.CCO | 280 ± 3 | 43 ± 3
CCCN(C)OCC | C=NCCC.CCO | 247 ± 2 | -63 ± 2
CCOC(O)S | CCO.OC=S | 147 ± 2 | 35 ± 2
CCOC(O)S | CCO.O=CS | 183 ± 2 | 31 ± 2
CCCN(C)OCC | CC/C=N/C.CCO | 244 ± 2 | -78 ± 2
CNC(CCO)OC | C/N=C/OC.CCO | 417 ± 2 | 44 ± 2